[1,3] shift of a group: 21 computed examples (electronic energies, gas phase; closed-shell steps only; from a machine-learned potential)

(reaction energy, barrier; kJ/mol)
CC#CN(Br)CN>>CC(Br)=C=NCN  -129 ± 2  131 ± 9
COC(C)(F)/N=C(\F)OCN>>COC(C)(F)N(CN)C(=O)F  -72 ± 3  146 ± 3
C=NCC1SC1=C>>C=NCC1CC1=S  46 ± 2  166 ± 9
CC#COP(C)O>>CC(=C=O)P(C)O  -86 ± 2  166 ± 2
CPC(O)(Br)C(=C=O)CO>>CP/C(Br)=C(/CO)C(=O)O  -90 ± 3  175 ± 3
COC1=NC1F>>COC1(F)C=N1  15 ± 2  219 ± 2
CC(C)(S)C1=CC1>>CC(C)=C1CC1S  -65 ± 2  227 ± 9
C=C/C(Cl)=C/C(C)Cl>>C=CC(Cl)(Cl)/C=C\C  49 ± 2  230 ± 9
FC1=NCCO1>>O=C(F)N1CC1  26 ± 2  235 ± 2
C=C(Br)C#CS>>C=C=C=C(S)Br  33 ± 2  238 ± 2
FC(F)(F)OC1=NCCO1>>O=C(OC(F)(F)F)N1CC1  45 ± 3  239 ± 3
FCC1=NCCO1>>O=C(CF)N1CC1  65 ± 2  248 ± 2
CC1=NCCO1>>CC(=O)N1CC1  72 ± 2  255 ± 2
CC(C)(C)C1=NCCO1>>CC(C)(C)C(=O)N1CC1  75 ± 3  256 ± 3
C=C(F)N(C)C(=N)F>>C=C(F)N/C(F)=N/C  -3 ± 2  276 ± 2
CSN(N)CF>>C[NH2+]N([S-])CF  114 ± 2  276 ± 9
CCCC(C)(C)N(O)C(=O)Cl>>CCCC(C)(C)O/C(Cl)=N/O  56 ± 3  279 ± 3
C=C(NC)C(C)F>>C/C=C(/CF)NC  27 ± 2  288 ± 2
CC1CN=C(ON)N1>>CC1CN1C(=N)ON  108 ± 2  340 ± 9
CN(C)C1=NCCO1>>C/N=C1\OCCN1C  5 ± 2  348 ± 2
CC(O)N1CCN=C1CF>>CC(O)/N=C(\CF)N1CC1  139 ± 3  354 ± 9